Computed reactions, easiest found (electronic energies, gas phase; reactants and products apart; closed-shell steps only; from a machine-learned potential)

Reactions of BrCc1ccccc1.C#N
→ BrCC1=C[C@H]2C=C[C@@H]1C=N2: ΔE = +21.9 ± 0.7 kcal/mol, Ea = 43.6 ± 0.7 kcal/mol
→ BrC[C@@]12C=C[C@@H](C=C1)C=N2: ΔE = +22.0 ± 0.7 kcal/mol, Ea = 43.7 ± 0.7 kcal/mol
→ BrC[C@@]12C=C[C@@H](C=C1)N=C2: ΔE = +24.4 ± 0.8 kcal/mol, Ea = 46.0 ± 0.7 kcal/mol
→ N=CC1C=CC=C/C1=C\Br: ΔE = +22.4 ± 0.7 kcal/mol, Ea = 49.6 ± 0.7 kcal/mol
→ N#C[C@@H]1C=C[C@@H](CBr)C=C1: ΔE = +8.7 ± 0.7 kcal/mol, Ea = 55.5 ± 0.7 kcal/mol
→ C=NC1C=CC=C/C1=C\Br: ΔE = +30.8 ± 0.7 kcal/mol, Ea = 57.0 ± 0.7 kcal/mol

---

Reactions of COC(=O)CBr.F
→ COC(O)(F)CBr: ΔE = -0.9 ± 0.5 kcal/mol, Ea = 30.8 ± 0.5 kcal/mol
→ CO.O=C(F)CBr: ΔE = +11.9 ± 0.5 kcal/mol, Ea = 36.5 ± 0.5 kcal/mol
→ CBr.COC(=O)F: ΔE = +1.5 ± 0.5 kcal/mol, Ea = 79.3 ± 0.5 kcal/mol

---

Reactions of ClCBr.F
→ Br.FCCl: ΔE = +5.0 ± 0.3 kcal/mol, Ea = 55.2 ± 0.3 kcal/mol
→ Cl.FCBr: ΔE = +4.1 ± 0.3 kcal/mol, Ea = 59.2 ± 0.3 kcal/mol
→ FC(Cl)Br.[H][H]: ΔE = +25.1 ± 0.3 kcal/mol, Ea = 118.5 ± 0.3 kcal/mol

---

Reactions of CP(C)CBr.F
→ CBr.CP(C)F: ΔE = -11.6 ± 0.4 kcal/mol, Ea = 68.4 ± 0.4 kcal/mol
→ CF.CPCBr: ΔE = +20.5 ± 0.4 kcal/mol, Ea = 99.8 ± 0.4 kcal/mol

---

Reactions of CC(=O)CCBr.F
→ CC(O)(F)CCBr: ΔE = -9.8 ± 0.5 kcal/mol, Ea = 34.0 ± 0.5 kcal/mol
→ Br.CC(=O)CCF: ΔE = +8.5 ± 0.5 kcal/mol, Ea = 54.0 ± 0.5 kcal/mol
→ C.O=C(F)CCBr: ΔE = -4.4 ± 0.5 kcal/mol, Ea = 64.3 ± 0.5 kcal/mol
→ CC(=O)F.CCBr: ΔE = -4.3 ± 0.5 kcal/mol, Ea = 64.4 ± 0.5 kcal/mol
→ C[C]O.FCCBr: ΔE = +69.2 ± 0.5 kcal/mol, Ea = 110.3 ± 0.5 kcal/mol
→ CF.O[C]CCBr: ΔE = +75.8 ± 0.5 kcal/mol, Ea = 112.9 ± 0.6 kcal/mol

---

Reactions of CBr.OO
→ Br.COO: ΔE = +3.5 ± 0.3 kcal/mol, Ea = 56.2 ± 0.3 kcal/mol

---

Reactions of OO.SCBr
→ O.O=[SH]CBr: ΔE = -42.3 ± 0.3 kcal/mol, Ea = 33.7 ± 0.4 kcal/mol

---

Reactions of OO.[SiH3]CBr
→ OO[SiH2]CBr.[H][H]: ΔE = -16.7 ± 0.3 kcal/mol, Ea = 36.9 ± 0.4 kcal/mol
→ CBr.OO[SiH3]: ΔE = -20.4 ± 0.3 kcal/mol, Ea = 44.0 ± 0.4 kcal/mol

---

Reactions of C#CCBr.S
→ C=C(S)CBr: ΔE = -37.1 ± 0.3 kcal/mol, Ea = 51.5 ± 0.4 kcal/mol
→ BrC[C-]1C[SH+]1: ΔE = +14.3 ± 0.4 kcal/mol, Ea = 52.2 ± 2.0 kcal/mol
→ SC[C-]1C[Br+]1: ΔE = +33.2 ± 0.4 kcal/mol, Ea = 55.1 ± 2.0 kcal/mol

---

Reactions of O=C(O)CBr.S
→ OC(O)(S)CBr: ΔE = +4.3 ± 0.4 kcal/mol, Ea = 40.9 ± 0.4 kcal/mol
→ O.O=C(S)CBr: ΔE = +6.2 ± 0.4 kcal/mol, Ea = 45.9 ± 0.4 kcal/mol
→ CBr.O=C(O)S: ΔE = -1.1 ± 0.4 kcal/mol, Ea = 81.8 ± 0.4 kcal/mol

---

Reactions of CC#CCBr.S
→ C/C(S)=C\CBr: ΔE = -33.4 ± 0.4 kcal/mol, Ea = 50.7 ± 0.4 kcal/mol
→ C/C=C(/S)CBr: ΔE = -33.1 ± 0.4 kcal/mol, Ea = 51.8 ± 0.4 kcal/mol

---

Reactions of CP(C)CBr.S
→ C.CP(S)CBr: ΔE = -11.0 ± 0.4 kcal/mol, Ea = 75.4 ± 0.4 kcal/mol
→ CBr.CP(C)S: ΔE = -8.1 ± 0.4 kcal/mol, Ea = 77.2 ± 0.4 kcal/mol